Computed reactions, easiest found (electronic energies, gas phase; products apart; machine-learned potential, ±0.7 kcal/mol)

# C=CC(OC#N)S(C)(=O)=O
  CS(=O)(=O)/C=C/CN=C=O   ΔE -30.4 kcal/mol   barrier 18.0 kcal/mol  ([3,3] sigmatropic shift)
  C=C=CS(C)(=O)=O.N=C=O   ΔE -1.8 kcal/mol   barrier 44.9 kcal/mol  (loss of isocyanic acid)
  C=CC1OS1(C)(=O)OC#N   ΔE 43.5 kcal/mol   barrier 62.0 kcal/mol
  C=CC(OC#N)S(=C)(=O)O   ΔE 44.5 kcal/mol   barrier 64.5 kcal/mol  ([1,3] hydrogen shift)
  C=C=CS(C)(=O)=O.N#CO   ΔE 22.8 kcal/mol   barrier 70.9 kcal/mol
# C=CC(OC#N)P(C)C
  CP(C)/C=C\CN=C=O   ΔE -25.9 kcal/mol   barrier 17.5 kcal/mol  ([3,3] sigmatropic shift)
  C=C=CP(C)C.N=C=O   ΔE -0.7 kcal/mol   barrier 41.1 kcal/mol  (loss of isocyanic acid)
  C/C=C/OC#N.C=PC   ΔE 28.5 kcal/mol   barrier 47.3 kcal/mol
  CP(C)C/C=C/OC#N   ΔE -0.8 kcal/mol   barrier 53.4 kcal/mol  ([1,3] shift of a group)